Lowest calculated barriers found (electronic energies, gas phase; reactants and products apart; closed-shell steps only; machine-learned potential)

Reactions of N[C@@H]1C(=O)SC=CC(=O)[C@H]1S
* NC1=C([O-])[S+]=CCC(=O)C1S, activation energy 44.5 ± 0.8 kcal/mol, ΔE = 25.6 ± 2.2 kcal/mol
* N[C@@H]1C(=O)O/C(=C\C=S)[C@H]1S, activation energy 47.5 ± 0.8 kcal/mol, ΔE = 0.8 ± 0.8 kcal/mol
* NC1C(=O)SC=CC(O)=C1S, activation energy 59.3 ± 0.8 kcal/mol, ΔE = -4.3 ± 0.8 kcal/mol
* N[C@@H]1C(=O)SC=C=C(O)[C@H]1S, activation energy 70.2 ± 0.8 kcal/mol, ΔE = 28.2 ± 0.8 kcal/mol
* NCC(=O)S/C=C\C(=O)C=S, activation energy 87.8 ± 0.8 kcal/mol, ΔE = 18.6 ± 0.8 kcal/mol

Reactions of CCC(=S)C(=O)C(C)C
* C/C=C1/SC1(O)C(C)C, activation energy 47.9 ± 0.7 kcal/mol, ΔE = 15.2 ± 0.6 kcal/mol
* CCC1(C(C)C)SC1=O, activation energy 48.2 ± 0.6 kcal/mol, ΔE = 1.4 ± 0.6 kcal/mol
* CCC(=[SH+])C([O-])=C(C)C, activation energy 53.5 ± 2.1 kcal/mol, ΔE = 40.2 ± 2.1 kcal/mol
* CCC(=S)C(O)=C(C)C, activation energy 74.5 ± 0.6 kcal/mol, ΔE = 7.3 ± 0.6 kcal/mol
* C=CC.CCC(=S)C=O, activation energy 80.4 ± 0.7 kcal/mol, ΔE = 30.0 ± 0.6 kcal/mol

Reactions of Cc1ccc(CN=C=S)cc1
* C=C1C=CC(C)=CC1SC#N, activation energy 37.8 ± 0.8 kcal/mol, ΔE = 29.9 ± 0.8 kcal/mol
* CC1=C[C@@H]2C(=S)N=C[C@H]2C=C1, activation energy 78.1 ± 0.8 kcal/mol, ΔE = 38.2 ± 0.8 kcal/mol
* CC1=C[C@@H]2C(=S)N=C[C@@H]2C=C1, activation energy 80.8 ± 0.8 kcal/mol, ΔE = 28.7 ± 0.8 kcal/mol

Reactions of CC#CCN=C=S.CP(C)C
* CC#CC/N=C(/S)CP(C)C, activation energy 74.9 ± 0.8 kcal/mol, ΔE = -3.4 ± 0.8 kcal/mol

Reactions of O=C(Cl)C1(P)CC1
* Cl.O=C1PC12CC2, activation energy 48.6 ± 0.5 kcal/mol, ΔE = 39.7 ± 0.5 kcal/mol
* PC1=C(Cl)OCC1, activation energy 54.7 ± 0.5 kcal/mol, ΔE = 3.6 ± 0.5 kcal/mol
* O=C=C(P)CCCl, activation energy 63.9 ± 0.5 kcal/mol, ΔE = 2.2 ± 0.5 kcal/mol
* CCC(=P)C(=O)Cl, activation energy 66.8 ± 2.1 kcal/mol, ΔE = -6.8 ± 0.5 kcal/mol
* O=CCl.P=C1CC1, activation energy 79.2 ± 2.1 kcal/mol, ΔE = 38.8 ± 0.5 kcal/mol
* O=CC1(PCl)CC1, activation energy 79.3 ± 0.5 kcal/mol, ΔE = -8.9 ± 0.5 kcal/mol

Reactions of C=C(CC)SC#CBr
* CCC1=[S+][C-]=C(Br)C1, activation energy 39.7 ± 0.6 kcal/mol, ΔE = 10.4 ± 0.6 kcal/mol
* C=C(CC)C1=C(Br)S1, activation energy 48.4 ± 2.1 kcal/mol, ΔE = 3.0 ± 0.6 kcal/mol
* C#CCC.S=C=CBr, activation energy 52.6 ± 0.6 kcal/mol, ΔE = 20.7 ± 0.6 kcal/mol

Reactions of C#CCCN=C=S.O=CO
* C#CCCNC(=S)OC=O, activation energy 22.8 ± 0.7 kcal/mol, ΔE = -6.0 ± 0.7 kcal/mol
* C#CCC/N=C(/S)OC=O, activation energy 26.4 ± 0.7 kcal/mol, ΔE = 6.6 ± 0.7 kcal/mol
* C=C(CCN=C=S)OC=O, activation energy 30.9 ± 0.7 kcal/mol, ΔE = -26.9 ± 0.7 kcal/mol
* O=CO/C=C/CCN=C=S, activation energy 36.4 ± 0.7 kcal/mol, ΔE = -23.5 ± 0.7 kcal/mol
* C#CC/C=N\C(=S)OCO, activation energy 61.0 ± 0.7 kcal/mol, ΔE = 17.1 ± 0.7 kcal/mol

Reactions of C=C/C=C/OC.S=C=NCOc1ccccc1
* COC1C=CCS/C1=N/COc1ccccc1, activation energy 33.2 ± 1.2 kcal/mol, ΔE = -12.3 ± 1.2 kcal/mol